Lowest calculated barriers found (gas phase, electronic energies; reactants and products apart; machine-learned potential, ±0.5 kcal/mol)

# BO.Cl[SiH2]C1CCC1
  [BH3-][OH+][SiH](Cl)C1CCC1   barrier 11.9 kcal/mol, ΔE = -4.8 kcal/mol
  Cl[BH2-][OH+][SiH2]C1CCC1   barrier 17.8 kcal/mol, ΔE = -0.9 kcal/mol
  BO[SiH](Cl)C1CCC1.[H][H]   barrier 39.6 kcal/mol, ΔE = -20.0 kcal/mol
  OB[C@H]1CC[C@H]1[SiH2]Cl.[H][H]   barrier 44.1 kcal/mol, ΔE = 3.0 kcal/mol
  BO[SiH2]Cl.C1CCC1   barrier 47.8 kcal/mol, ΔE = -21.7 kcal/mol

# BO.CN(C)[SiH2]Cl
  CN(C)[SiH2][OH+][BH2-]Cl   barrier 14.2 kcal/mol, ΔE = -2.3 kcal/mol
  CN(C)[SiH3].OBCl   barrier 24.3 kcal/mol, ΔE = 5.1 kcal/mol
  BO[SiH](Cl)N(C)C.[H][H]   barrier 36.3 kcal/mol, ΔE = -20.4 kcal/mol

# BO.Cl[SiH2]c1cccs1
  Cl[BH2-][OH+][SiH2]c1cccs1   barrier 15.7 kcal/mol, ΔE = -1.6 kcal/mol
  OBC1CC=C([SiH2]Cl)S1   barrier 31.0 kcal/mol, ΔE = -13.1 kcal/mol
  OBC1([SiH2]Cl)C=CCS1   barrier 42.1 kcal/mol, ΔE = -14.9 kcal/mol
  BO[SiH](Cl)c1cccs1.[H][H]   barrier 43.1 kcal/mol, ΔE = -20.3 kcal/mol
  OB[C@H]1C=C[C@H]([SiH2]Cl)S1   barrier 44.3 kcal/mol, ΔE = -11.4 kcal/mol

# BO.N#CC[SiH2]Cl
  N#CC[SiH2][OH+][BH2-]Cl   barrier 14.1 kcal/mol, ΔE = 0.3 kcal/mol
  OB/N=C/C[SiH2]Cl   barrier 21.1 kcal/mol, ΔE = -30.0 kcal/mol
  BO[SiH](Cl)CC#N.[H][H]   barrier 39.9 kcal/mol, ΔE = -20.1 kcal/mol
  BOC(=N)C[SiH2]Cl   barrier 50.0 kcal/mol, ΔE = -2.7 kcal/mol

# BO.F[SiH2]Cl
  F[BH2-][OH+][SiH2]Cl   barrier 16.4 kcal/mol, ΔE = 3.9 kcal/mol
  OBF.[SiH3]Cl   barrier 25.9 kcal/mol, ΔE = -2.2 kcal/mol
  F[SiH3].OBCl   barrier 27.8 kcal/mol, ΔE = 1.9 kcal/mol
  BO[SiH](F)Cl.[H][H]   barrier 36.1 kcal/mol, ΔE = -21.9 kcal/mol

# BO.C=C(C)[SiH2]Cl
  CC(C)(BO)[SiH2]Cl   barrier 13.1 kcal/mol, ΔE = -33.1 kcal/mol
  CC(CBO)[SiH2]Cl   barrier 13.2 kcal/mol, ΔE = -31.6 kcal/mol
  C=C(C)[SiH3].OBCl   barrier 28.5 kcal/mol, ΔE = 1.0 kcal/mol
  C=C(C)[SiH](Cl)BO.[H][H]   barrier 30.7 kcal/mol, ΔE = 7.7 kcal/mol
  CC1([SiH2]Cl)C[BH2-][OH+]1   barrier 31.5 kcal/mol, ΔE = 21.1 kcal/mol
  BO[SiH2]C(C)(C)Cl   barrier 37.8 kcal/mol, ΔE = -16.8 kcal/mol
  BO[SiH](Cl)C(=C)C.[H][H]   barrier 39.2 kcal/mol, ΔE = -19.6 kcal/mol
  C=C(CBO)[SiH2]Cl.[H][H]   barrier 45.4 kcal/mol, ΔE = 1.7 kcal/mol